Calculated reaction energies (electronic energies, gas phase; relative to separate molecules; closed-shell steps only; machine-learned potential)

Start: C#CC(=C)C(=C)C=O
→ C=C1C=C(C=O)C1=C: energy change -17 ± 1 kJ/mol
Start: C=C1OP1C.O=C(F)C(=O)F
→ CP1O/C1=C\C(O)(F)C(=O)F: energy change -60 ± 3 kJ/mol  (addition)
→ C[C@@]12C[C@](F)(C(=O)F)OP1O2: energy change -227 ± 3 kJ/mol
Start: C=CCBC.CNC(C)NO
→ CBCCCN(O)C(C)NC: energy change -80 ± 3 kJ/mol  (addition)
Start: N#C/N=C1/N=C=CN1
→ N=C=NC1=NC=C=N1: energy change 68 ± 9 kJ/mol  ([1,5] hydrogen shift)
→ N#C[N-]C1=NCC#[N+]1: energy change 84 ± 9 kJ/mol  ([1,2] hydrogen shift)
→ [C]1N=C2N=C=NC1N2: energy change 292 ± 9 kJ/mol  (ring closure (ring of 6))